Loss of fluoromethane: 4 computed examples (gas phase, no zero-point energy; products apart; closed-shell steps only)

(barrier, reaction energy; kcal/mol)
C/C(N)=C/C(C)(CF)C(C)C>>C=C(/C=C(/C)N)C(C)C.CF  84.5 ± 0.8  19.4 ± 0.8
OC(CF)C1=NC1>>CF.O=CC1=NC1  109.5 ± 0.5  19.5 ± 0.5
CNC(CF)/C(N)=C(\C)Br>>C=C(Br)/C(N)=C\NC.CF  87.2 ± 0.7  32.0 ± 0.7
CB([SiH3])[C@H](C)[C@@](C)(N)CF>>CB([SiH3])C(C)C(C)=N.CF  83.6 ± 2.1  17.9 ± 0.7